Calculated reactions, lowest barriers found (electronic energies, gas phase; products apart; closed-shell steps only; from a machine-learned potential)

From CC#C/C=C/COC
→ C=CCC#CC.C=O: energy change 12.0 ± 0.3 kcal/mol, Ea = 50.9 ± 0.4 kcal/mol
→ CC=C=C/C=C/OC: energy change -3.6 ± 0.3 kcal/mol, Ea = 81.1 ± 0.3 kcal/mol
→ CC=C=C/C=C\OC: energy change -2.3 ± 0.3 kcal/mol, Ea = 83.7 ± 0.3 kcal/mol
→ CC#CCC1COC1: energy change 2.6 ± 0.3 kcal/mol, Ea = 95.7 ± 0.3 kcal/mol

From COP(=O)(/C=C/CC=O)OC
→ COP(O)(=C=CCC=O)OC: energy change 52.3 ± 0.8 kcal/mol, Ea = 68.2 ± 0.8 kcal/mol
→ C=CC=P(OC)(OC)OC=O: energy change 35.8 ± 0.8 kcal/mol, Ea = 68.9 ± 0.8 kcal/mol
→ COP(=O)(OC)C1C=CCO1: energy change 5.6 ± 0.8 kcal/mol, Ea = 69.0 ± 2.1 kcal/mol
→ COP1(O)=CC(CC=O)CO1: energy change 24.3 ± 0.8 kcal/mol, Ea = 84.5 ± 0.8 kcal/mol

From C[Si](C)(C)/C=C/CCC#N
→ C[Si](C)(C)/N=C1\C=CCC1: energy change -14.2 ± 0.7 kcal/mol, Ea = 65.5 ± 0.7 kcal/mol
→ C[Si](C)(C)C[C@H]1C[C@@H]1C#N: energy change 5.8 ± 0.7 kcal/mol, Ea = 74.5 ± 0.7 kcal/mol
→ C=CCCC#N.C=[Si](C)C: energy change 54.6 ± 0.7 kcal/mol, Ea = 90.5 ± 0.7 kcal/mol
→ C[Si](C)(C)C/C=C\CC#N: energy change 0.2 ± 0.7 kcal/mol, Ea = 92.6 ± 2.1 kcal/mol
→ C[Si](C)(C)/C=C/CC=C=N: energy change 27.4 ± 0.7 kcal/mol, Ea = 94.8 ± 0.7 kcal/mol

From C#C/C=C\C
→ C=C=CC=C: energy change 0.5 ± 0.2 kcal/mol, Ea = 50.2 ± 0.3 kcal/mol

From O=NO/C=C/C[N+](=O)[O-]
→ C=CC(ON=O)ON=O: energy change -0.3 ± 0.6 kcal/mol, Ea = 36.2 ± 0.6 kcal/mol
→ O=NO/C=C/CON=O: energy change 2.2 ± 0.6 kcal/mol, Ea = 58.5 ± 0.6 kcal/mol

From COC/C=C/Cc1ccc(Cl)cc1
→ C=CCCc1ccc(Cl)cc1.C=O: energy change 9.8 ± 0.9 kcal/mol, Ea = 49.7 ± 0.9 kcal/mol

From CC(=O)OC/C=C/C(C)(C)C
→ C=C=O.CC(C)(C)/C=C/CO: energy change 40.4 ± 0.4 kcal/mol, Ea = 76.1 ± 0.4 kcal/mol
→ COC/C=C/C(C)(C)C.[C-]#[O+]: energy change 29.6 ± 0.4 kcal/mol, Ea = 111.1 ± 0.5 kcal/mol

From COC/C=C/N[N+](=O)[O-]
→ COC/C=C/N=[N+](\[O-])O: energy change 5.8 ± 0.6 kcal/mol, Ea = 35.9 ± 0.6 kcal/mol
→ COCC(C=N)ON=O: energy change -14.1 ± 0.7 kcal/mol, Ea = 38.1 ± 0.7 kcal/mol
→ COCC=C=N.O=NO: energy change 7.1 ± 0.6 kcal/mol, Ea = 62.1 ± 0.7 kcal/mol
→ COC/C=C/O[N+](=N)[O-]: energy change 15.5 ± 0.6 kcal/mol, Ea = 65.4 ± 0.7 kcal/mol